Computed barriers for different R in [R]COC=C ([1,3] shift of a group) (electronic energies, gas phase; closed-shell steps only; lowest routes found; from a machine-learned potential)

R = fluoro: C=COCF → O=CCCF

R,barrier / kcal/mol,reaction energy / kcal/mol
H,76.0 ± 0.2,-18.9 ± 0.2
fluoromethyl,75.7 ± 0.4,-18.7 ± 0.4
bromo,75.8 ± 2.0,-17.8 ± 0.3
fluoro,79.0 ± 0.3,-12.2 ± 0.4
chloro,75.0 ± 2.0,-18.0 ± 0.3
trifluoromethoxy,76.4 ± 2.1,-15.5 ± 0.6
methoxy,60.6 ± 0.2,-11.9 ± 0.2